Loss of propene, calculated barrier and reaction energy (gas phase, no zero-point energy; products apart, ions in contact; closed-shell steps only; machine-learned potential)

(barrier, reaction energy; kcal/mol)
CC(C)C(=O)C(C)(C)C → C=CC.CC(C)(C)C=O: 83 ± 1, 29 ± 1
C=C(C)S/C(=C\O)NC → C=CC.CNC(=S)C=O: 53 ± 2, -3 ± 1
BC(C)(C)CC=C → BC(=C)C.C=CC: 37 ± 1, 17 ± 1
CC(C)C(O)/C=C\Cl → C=CC.O/C=C\CCl: 61 ± 1, 23 ± 1
CC(C)C=[N+](C)C → C=CC.C=[N+](C)C: 69 ± 1, 29 ± 1
C=C1NOCN1C(C)C → C=CC.CC1=NCON1: 47 ± 1, 7 ± 1
C=CC(O)C(C)C → C/C=C\O.C=CC: 60 ± 1, 22 ± 1
CC(C)C(O)/C=C/Cl → C=CC.O/C=C\CCl: 61 ± 1, 22 ± 1
C=C([SiH2]O)C(C)C → C=CC.C=C[SiH2]O: 79 ± 1, 26 ± 1
C=C(C)/C(=C/C)N(S)C(C)C → C=C(C)/C(CC)=N\S.C=CC: 53 ± 1, 13 ± 1